Calculated start, saddle point and product (gas phase, electronic energies; ±2 kJ/mol)

O=CNC1C=CC1 → C=C/C=C/NC=O (ring opening)

Reactant (Å):
O -1.02 -2.72 -0.30
C 0.09 -2.38 0.06
N 0.55 -1.11 0.05
C -0.24 0.02 -0.37
C 0.51 1.18 -0.97
C 0.08 2.06 -0.06
C -0.70 1.03 0.74
H 0.84 -3.10 0.42
H 1.48 -0.94 0.41
H -1.06 -0.37 -0.97
H 1.13 1.26 -1.85
H 0.20 3.13 0.06
H -0.31 0.80 1.72
H -1.78 1.19 0.80

Transition state (Å), 113 kJ/mol above it:
O -1.03 -2.73 -0.51
C 0.12 -2.51 -0.21
N 0.68 -1.25 -0.17
C -0.05 -0.09 -0.39
C 0.59 1.15 -0.72
C -0.15 2.08 -0.05
C -0.85 1.35 0.95
H 0.84 -3.29 0.06
H 1.63 -1.18 0.16
H -1.06 -0.28 -0.73
H 1.48 1.26 -1.33
H -0.29 3.13 -0.29
H -0.27 0.84 1.71
H -1.87 1.59 1.26

Product (Å), at -47 kJ/mol:
O -0.59 -3.06 -0.49
C 0.55 -2.69 -0.65
N 0.97 -1.40 -0.54
C 0.11 -0.35 -0.23
C 0.50 0.93 -0.17
C -0.40 2.02 0.20
C -1.42 1.92 1.06
H 1.38 -3.38 -0.89
H 1.95 -1.21 -0.68
H -0.90 -0.66 -0.06
H 1.52 1.19 -0.42
H -0.21 2.98 -0.26
H -1.62 0.99 1.59
H -2.07 2.76 1.26

Changing bonds at start, saddle and product (Å; atoms numbered as listed): C4–C7 1.57, 2.12, 3.02